Lowest calculated barriers found (gas phase, no zero-point energy; relative to separate molecules; machine-learned potential)

{"reactant": "CS(=O)(=O)CS.c1ccoc1", "reactions_kcal_mol": [{"product": "CS(=O)(=O)CSC1CC=CO1", "barrier": 43.5, "reaction_energy": -3.3, "error": 0.8, "type": "addition"}, {"product": "CS(=O)(=O)[C@H](S)[C@H]1C=CCO1", "barrier": 58.1, "reaction_energy": -3.5, "error": 0.8, "type": "addition"}, {"product": "CS(=O)(=CS)OC1C=COC1", "barrier": 63.8, "reaction_energy": 42.9, "error": 0.8, "type": "addition"}, {"product": "CS(=O)(=CS)OC1CC=CO1", "barrier": 65.5, "reaction_energy": 38.7, "error": 0.9, "type": "addition"}, {"product": "C=S(=O)(CS)OC1C=COC1", "barrier": 66.0, "reaction_energy": 48.3, "error": 0.8, "type": "addition"}, {"product": "CS1(=O)(CS)OC2C=CC1O2", "barrier": 85.8, "reaction_energy": 58.4, "error": 0.9, "type": "[4+2] cycloaddition"}]}
{"reactant": "CC(=O)CCS.c1ccoc1", "reactions_kcal_mol": [{"product": "CC(=O)CCSC1C=CCO1", "barrier": 38.6, "reaction_energy": -3.2, "error": 0.8, "type": "addition"}, {"product": "C/C(=C/CS)OC1CC=CO1", "barrier": 50.1, "reaction_energy": 9.3, "error": 0.8, "type": "addition"}, {"product": "CC(=O)CCSC1CC=CO1", "barrier": 50.6, "reaction_energy": -5.3, "error": 0.8, "type": "addition"}, {"product": "CC(=O)C[C@H](S)[C@H]1C=CCO1", "barrier": 66.7, "reaction_energy": -4.6, "error": 0.8, "type": "addition"}, {"product": "CC(=O)CC[C@H]1OC=C[C@@H]1S", "barrier": 80.4, "reaction_energy": -8.7, "error": 2.1}]}
{"reactant": "SCc1ccccc1.c1ccoc1", "reactions_kcal_mol": [{"product": "SCC1=C[C@H]2[C@@H](C=C1)[C@H]1C=C[C@@H]2O1", "barrier": 40.8, "reaction_energy": 19.3, "error": 0.9, "type": "[4+2] cycloaddition"}, {"product": "SCC1=C[C@H]2C=C[C@@H]1[C@H]1C=CO[C@@H]21", "barrier": 41.2, "reaction_energy": 12.6, "error": 0.9, "type": "[4+2] cycloaddition"}, {"product": "SCC1=C[C@H]2[C@@H](C=C1)[C@@H]1C=C[C@H]2O1", "barrier": 41.6, "reaction_energy": 20.2, "error": 0.9, "type": "[4+2] cycloaddition"}, {"product": "SC[C@@]12C=C[C@@H](C=C1)[C@H]1C=CO[C@H]12", "barrier": 41.8, "reaction_energy": 15.0, "error": 0.9, "type": "[4+2] cycloaddition"}, {"product": "C1=COC(SCc2ccccc2)C1", "barrier": 49.1, "reaction_energy": -7.8, "error": 0.9, "type": "addition"}, {"product": "SCC1(c2ccco2)C=CCC=C1", "barrier": 59.8, "reaction_energy": 8.3, "error": 1.0, "type": "addition"}]}
{"reactant": "OCS.c1ccoc1", "reactions_kcal_mol": [{"product": "OCSC1C=CCO1", "barrier": 36.5, "reaction_energy": -4.7, "error": 0.6, "type": "addition"}, {"product": "OCSC1C=COC1", "barrier": 44.9, "reaction_energy": -4.0, "error": 0.6, "type": "addition"}, {"product": "OCSC1CC=CO1", "barrier": 52.5, "reaction_energy": -7.3, "error": 0.6, "type": "addition"}, {"product": "SCOC1C=COC1", "barrier": 54.4, "reaction_energy": 1.7, "error": 0.6, "type": "addition"}, {"product": "O[C@H](S)[C@H]1C=CCO1", "barrier": 62.2, "reaction_energy": -6.1, "error": 0.6, "type": "addition"}]}